Calculated reaction energies (gas phase, electronic energies; relative to the pair in contact; products in contact; ±0.03 eV)

N.N#C[CH-]F
1. F.N#C[CH-]N; ΔE = -0.85 eV
2. [NH-]/C(N)=C/F; ΔE = 0.17 eV
3. NN/[C-]=C/F; ΔE = 2.18 eV

---

FC(F)(F)/C=N/[C-]=S.O
1. O/C([S-])=N\CC(F)(F)F; ΔE = -1.00 eV
2. N#C[S-].OCC(F)(F)F; ΔE = -1.55 eV
3. F.OC(F)(F)/C=N/[C-]=S; ΔE = -0.31 eV
4. C=O.FC(F)F.N#C[S-]; ΔE = -0.43 eV
5. N#C[S-].O=CC(F)(F)F.[H][H]; ΔE = 0.22 eV